Calculated reaction path (electronic energies, gas phase; ±0.6 kcal/mol)

O=C1CN=C[BH-]1[SH+]CS → OC12CN=C[BH-]1[SH+]CS2

Reactant (Å):
S 0.8 1.5 -0.3
C 1.3 1.8 1.5
S -0.2 2.1 2.5
H 2.0 1.5 -0.8
H 1.8 0.9 1.8
H 1.9 2.7 1.5
H -0.8 0.9 2.2
O -1.7 -0.5 1.2
C -1.1 -0.7 0.1
B 0.4 -0.4 -0.3
C 0.3 -0.9 -1.9
N -0.8 -1.5 -2.2
C -1.7 -1.5 -1.0
H 1.3 -0.9 0.3
H 1.0 -0.8 -2.7
H -1.9 -2.5 -0.7
H -2.7 -1.1 -1.3

Transition state (Å), 26.4 kcal/mol above it:
S 0.9 1.4 -0.5
C 1.1 2.0 1.2
S -0.6 1.7 1.8
H 2.2 1.4 -1.0
H 1.9 1.5 1.6
H 1.3 3.1 1.1
H -0.7 -0.6 2.2
O -1.3 -1.1 1.5
C -0.9 -0.7 0.3
B 0.6 -0.5 -0.2
C 0.3 -1.1 -1.7
N -0.9 -1.4 -1.9
C -1.8 -1.0 -0.8
H 1.5 -0.9 0.5
H 1.0 -1.3 -2.5
H -2.5 -1.9 -0.6
H -2.4 -0.2 -1.0

Product (Å), at -7.9 kcal/mol:
S 1.5 1.4 -0.6
C 0.6 2.1 0.8
S -1.1 1.5 0.5
H 2.7 1.1 0.0
H 1.0 1.8 1.7
H 0.6 3.2 0.7
H 0.3 -1.3 1.8
O -0.4 -0.7 1.8
C -0.6 -0.3 0.5
B 0.7 -0.5 -0.5
C -0.1 -0.8 -1.8
N -1.3 -1.1 -1.7
C -1.7 -1.0 -0.3
H 1.6 -1.2 -0.1
H 0.3 -0.9 -2.9
H -1.8 -2.0 0.2
H -2.7 -0.5 -0.2

Bond lengths, start to saddle to product (Å; atoms in order): S3–H7 1.36, 2.35, 3.39; S3–C9 3.77, 2.85, 1.81; H7–O8 1.93, 0.99, 0.96


CNCOPC1=CCO1 → C=CC(=O)POCNC (ring opening)

Reactant (Å):
C -0.5 2.8 0.8
N -0.4 1.5 0.2
C -1.5 1.1 -0.6
O -1.4 -0.3 -1.0
P -1.4 -1.3 0.3
C 0.4 -1.8 0.2
C 1.5 -1.6 -0.6
C 2.2 -2.6 0.3
O 0.9 -2.8 1.0
H -1.3 2.8 1.4
H 0.4 3.0 1.3
H -0.7 3.6 0.0
H 0.5 1.4 -0.4
H -1.6 1.6 -1.6
H -2.4 1.3 -0.1
H -1.9 -2.4 -0.4
H 1.7 -1.0 -1.4
H 2.5 -3.5 -0.1
H 2.9 -2.2 1.0

Transition state (Å), 25.8 kcal/mol above it:
C -0.3 2.8 0.8
N -0.3 1.5 0.2
C -1.4 1.1 -0.6
O -1.4 -0.2 -1.0
P -1.4 -1.3 0.3
C 0.2 -2.0 0.1
C 1.3 -1.7 -0.6
C 2.3 -2.4 0.2
O 0.6 -2.9 1.0
H -1.1 2.8 1.5
H 0.6 3.0 1.3
H -0.5 3.6 0.0
H 0.6 1.4 -0.4
H -1.5 1.7 -1.5
H -2.3 1.4 0.0
H -2.1 -2.3 -0.4
H 1.4 -1.3 -1.6
H 3.0 -3.1 -0.2
H 2.5 -2.1 1.2

Product (Å), at -27.2 kcal/mol:
C -0.2 2.7 0.7
N -0.2 1.4 0.1
C -1.3 1.1 -0.8
O -1.4 -0.3 -1.0
P -1.6 -1.2 0.4
C 0.0 -2.0 0.6
C 1.2 -1.7 -0.2
C 2.4 -2.2 0.1
O 0.1 -2.8 1.5
H -1.1 2.7 1.4
H 0.7 2.8 1.3
H -0.3 3.5 -0.0
H 0.7 1.2 -0.5
H -1.3 1.5 -1.8
H -2.2 1.4 -0.2
H -2.2 -2.3 -0.3
H 1.0 -1.1 -1.1
H 3.2 -2.0 -0.6
H 2.5 -2.8 1.0

Bond lengths, start to saddle to product (Å; atoms in order): C8–O9 1.47, 1.95, 2.83